Calculated reaction energies (gas phase, no zero-point energy; products apart; ±0.018 eV)

Reactant: CBC(C)=C=O
Product: CBOC#CC
Reaction energy: 0.65 eV

Reactant: CBC(C)=C=O
Product: B=C(C)C(C)=O
Reaction energy: 1.39 eV

Reactant: CBC(C)=C=O
Product: CC1BCC1=O
Reaction energy: 0.88 eV

Reactant: CBC(C)=C=O
Product: C.O=C=C1BC1
Reaction energy: 2.03 eV

Reactant: CBC(C)=C=O
Product: CBC1CC1=O
Reaction energy: 1.34 eV

Reactant: CBC(C)=C=O
Product: C=C(BC)C=O
Reaction energy: 0.61 eV